Calculated relative energies of isomers, kJ/mol (gas phase, no zero-point energy; best shapes found; machine-learned potential, ±2 kJ/mol)

| isomer | energy |
|---|---|
| CC1SCN=C1Cl | 0 |
| CC/C(Cl)=N\C=S | 56 |
| C/C=C(Cl)/N=C/S | 62 |
| C=C/C(Cl)=N/CS | 74 |
| C/C=C(\Cl)N1CS1 | 167 |

| isomer | energy |
|---|---|
| NC(=S)C#CC(=O)Cl | 0 |
| N=C1S/C1=C\C(=O)Cl | 1 |
| N=C(S)C#CC(=O)Cl | 48 |
| NC(=S)C1=C(Cl)C1=O | 49 |
| NC1=C=C(C(=O)Cl)S1 | 188 |

| isomer | energy |
|---|---|
| C[C@H](C(=O)O)[C@H]1NS1 | 0 |
| C[C@H]1C(=O)ON[C@H]1S | 75 |
| CC(=C=O)C(O)NS | 92 |
| CC(=C=O)C(S)NO | 197 |

| isomer | energy |
|---|---|
| O=C(F)N(CCl)CCF | 0 |
| O=CN(CCl)CC(F)F | 21 |
| FC(F)C/N=C/OCCl | 102 |
| OC1N(CCl)CC1(F)F | 108 |
| C=[N+](CC(F)F)C([O-])Cl | 169 |

| isomer | energy |
|---|---|
| CN1CCOC1=O | 0 |
| CN1COC(=O)C1 | 57 |
| CN(C=O)CC=O | 67 |
| CN(C=O)/C=C/O | 97 |
| COC1CN=CO1 | 108 |
| CO/C=N/CC=O | 142 |
| C/N=C/OCC=O | 142 |

| isomer | energy |
|---|---|
| C=C1CCC(=O)P1C | 0 |
| C/P=C1/CCC(=O)C1 | 7 |
| CP1C(=O)[C@H]2C[C@]21C | 76 |
| C=CC(=C)P(C)C=O | 92 |
| C/P=C(\C)CC=C=O | 96 |
| C=C(CC=C=O)PC | 107 |
| C=PC(=C)CCC=O | 109 |
| C=P1=C(C)CCC1=O | 163 |

| isomer | energy |
|---|---|
| C=NC(=S)c1ccco1 | 0 |
| C=NC1=C=CCC(=O)S1 | 142 |
| C=NC(=S)C#CCC=O | 156 |
| O=CCC1=C2SC2=NC1 | 249 |
| CN1C(=S)C1=C=CC=O | 254 |
| C=NC(=S)C1=C=CCO1 | 311 |
| C=NC1=C=C(CC=O)S1 | 382 |

| isomer | energy |
|---|---|
| O=CN(CCl)CC(F)(F)F | 0 |
| O=CN(CCl)C(F)(F)CF | 57 |
| FC(F)(F)C/N=C/OCCl | 74 |
| FC(F)(F)CO/C=N/CCl | 82 |
| O[C@H]1[C@@H](C(F)(F)F)N1CCl | 144 |

| isomer | energy |
|---|---|
| C#CC#C/C(O)=N\C | 0 |
| C=NC(=O)C1=CC1=C | 39 |
| C#CC=C=C(O)N=C | 62 |
| [CH]/N=C(O)/C=C/C#C | 99 |

| isomer | energy |
|---|---|
| CC(C)=CC(=S)C(C)(C)C | 0 |
| CC(C)=CC1(S)CC1(C)C | 47 |
| CC(C)=C=C(S)C(C)(C)C | 59 |
| CC(C)C1=C(C(C)(C)C)S1 | 101 |